Calculated start, saddle point and product (gas phase, electronic energies; ±0.6 kcal/mol)

F/C=C1/NCCCP1 → F/C=C1/[NH2+]CCC[P-]1 (hydrogen shift)

Start (Å)
F 1.812 -2.162 1.950
C 1.340 -1.986 0.701
C 1.038 -0.776 0.223
N 0.654 -0.592 -1.118
C -0.366 0.432 -1.374
C -1.340 0.597 -0.215
C -0.666 1.248 0.997
P 1.093 0.700 1.294
H 1.278 -2.913 0.146
H 0.421 -1.465 -1.566
H -0.890 0.145 -2.283
H 0.124 1.387 -1.576
H -2.196 1.197 -0.529
H -1.720 -0.388 0.062
H -1.234 1.042 1.905
H -0.632 2.332 0.882
H 1.676 1.522 0.301

Saddle point (Å), 52 kcal/mol above the start
F 1.175 -2.690 1.723
C 1.079 -2.084 0.535
C 0.966 -0.766 0.437
N 0.891 -0.150 -0.901
C -0.481 0.319 -1.260
C -1.278 0.625 0.001
C -0.509 1.453 1.026
P 1.166 0.688 1.526
H 1.129 -2.779 -0.293
H 1.330 -0.676 -1.654
H -0.981 -0.448 -1.851
H -0.357 1.208 -1.877
H -2.196 1.134 -0.305
H -1.576 -0.317 0.461
H -1.124 1.560 1.920
H -0.324 2.459 0.645
H 1.486 0.788 -0.330

Product (Å), 40 kcal/mol from the start
F 1.530 -2.791 1.439
C 1.369 -2.014 0.356
C 1.023 -0.717 0.491
N 0.781 -0.080 -0.835
C -0.676 0.185 -1.113
C -1.381 0.670 0.146
C -0.431 1.493 1.014
P 0.852 0.390 1.869
H 1.626 -2.513 -0.570
H 1.178 -0.637 -1.590
H -1.094 -0.746 -1.489
H -0.699 0.936 -1.902
H -2.256 1.240 -0.173
H -1.727 -0.186 0.723
H -0.988 1.978 1.813
H 0.004 2.305 0.419
H 1.283 0.809 -0.795

Bond lengths, start to saddle to product (Å; atoms in order): P8–H17 1.41, 1.89, 2.73; N4–H17 2.74, 1.25, 1.02